Computed reactions, easiest found (gas phase, no zero-point energy; products apart; from a machine-learned potential)

CCN(CCO)OC=S

| product | barrier (kcal/mol) | reaction energy (kcal/mol) |
|---|---|---|
| C/C=N/CCO.O=CS | 29 ± 1 | -26 ± 1 |
| CC/N=C/CO.O=CS | 30 ± 1 | -26 ± 1 |
| CCN(CCO)SC=O | 34 ± 2 | -30 ± 1 |
| CC/N=C\CO.O=CS | 34 ± 1 | -18 ± 1 |
| C=CN(CC)OC=S.O | 75 ± 1 | 11 ± 1 |
| C=C.OCCNOC=S | 86 ± 1 | 22 ± 1 |